Lowest calculated barriers found (gas phase, electronic energies; reactants and products apart; closed-shell steps only; machine-learned potential)

{
 "reactant": "C/C=C(/CN)C(O)C1CC1",
 "reactions_kj_mol": [
  {
   "product": "C=C/C(=C\\C1CC1)CN.O",
   "barrier": 305,
   "reaction_energy": 62,
   "error": 3,
   "type": "loss of water"
  },
  {
   "product": "C=C/C(=C/C1CC1)CN.O",
   "barrier": 307,
   "reaction_energy": 57,
   "error": 3,
   "type": "loss of water"
  },
  {
   "product": "CC[C@]1(CN)O[C@@H]1C1CC1",
   "barrier": 317,
   "reaction_energy": 41,
   "error": 3
  },
  {
   "product": "C=C(C)C(O)/C(=C\\C)CN",
   "barrier": 320,
   "reaction_energy": -30,
   "error": 9
  },
  {
   "product": "C/C=C(\\C=C1CC1)CN.O",
   "barrier": 345,
   "reaction_energy": 95,
   "error": 3,
   "type": "loss of water"
  },
  {
   "product": "C/C=C(\\C=O)CN.C1CC1",
   "barrier": 366,
   "reaction_energy": 62,
   "error": 3
  },
  {
   "product": "C1CC1.C=C/C(=C\\O)CN",
   "barrier": 398,
   "reaction_energy": 102,
   "error": 3
  }
 ]
}


{
 "reactant": "C[C@H](N)N1C[C@H]1C#CCl",
 "reactions_kj_mol": [
  {
   "product": "C/C(N)=N/CC=C=CCl",
   "barrier": 154,
   "reaction_energy": -135,
   "error": 3
  },
  {
   "product": "CC=N.ClC#CC1CN1",
   "barrier": 260,
   "reaction_energy": 79,
   "error": 3
  },
  {
   "product": "CC(N)[NH+]1CC1=C=[C-]Cl",
   "barrier": 279,
   "reaction_energy": 173,
   "error": 3,
   "type": "[1,2] hydrogen shift"
  },
  {
   "product": "N[C@H]1C/C(=C\\Cl)[C@@H]2CN12",
   "barrier": 312,
   "reaction_energy": -162,
   "error": 9
  }
 ]
}


{
 "reactant": "N/C(Br)=C(/O)Cl.OC1=NN1",
 "reactions_kj_mol": [
  {
   "product": "NC(Br)(C(=O)Cl)C1(O)NN1",
   "barrier": 44,
   "reaction_energy": -206,
   "error": 3,
   "type": "addition"
  }
 ]
}